Calculated reactions (gas phase, electronic energies; from a machine-learned potential)

Start: CC1(C#CO)CC1=N
  CC(=C=CO)CC#N   barrier 124 ± 2 kJ/mol
  C[C@]12C[C@]1(N)C2=C=O   barrier 136 ± 2 kJ/mol
  C=C1NC(O)=C=C1C   barrier 181 ± 9 kJ/mol
  CC1(C=C=O)CC1=N   barrier 251 ± 2 kJ/mol
  CC(C#CO)CC#N   barrier 303 ± 2 kJ/mol

Start: COC(=O)/C(=C\NC(C)=O)C1CC1
  COC(=O)/C(=C\N=C(/C)O)C1CC1   barrier 220 ± 4 kJ/mol
  COC(=O)[C@]1(C2CC2)C=N[C@H](C)O1   barrier 413 ± 4 kJ/mol

Start: C[C@]1(Cl)C(=O)C[C@H]1O
  C/C(Cl)=C(/O)CC=O   barrier 150 ± 2 kJ/mol
  C=C(O)C(C)(Cl)C=O   barrier 170 ± 2 kJ/mol
  C/C(Cl)=C/O.C=C=O   barrier 190 ± 2 kJ/mol
  C=C1C(=O)CC1O.Cl   barrier 237 ± 2 kJ/mol
  CC1(Cl)C=CC1=O.O   barrier 238 ± 2 kJ/mol
  C=CC(C)(Cl)C(=O)O   barrier 313 ± 2 kJ/mol
  CC(Cl)C(=O)CC=O   barrier 339 ± 2 kJ/mol
  CC(=O)C(C)(Cl)C=O   barrier 344 ± 2 kJ/mol